Retro-[4+2] cycloaddition: 12 computed examples (gas phase, electronic energies; products apart; closed-shell steps only; from a machine-learned potential)

reaction energy in kcal/mol
O=CC1(Cl)CC=NOC1 | C=C(Cl)C=O.C=CN=O | 45.3 ± 2.1
CC1CN=C=C(S)S1 | C=CC.N#CC(=S)S | -10.5 ± 0.6
CC1=C=CCCC1(C)Cl | C#C/C(C)=C(/C)Cl.C=C | 19.0 ± 0.7
ClC1=C=NCN2CN12 | C1N=N1.C=NC#CCl | 15.9 ± 0.6
CC1NCC(F)=CO1 | C=C(F)C=O.CC=N | 20.6 ± 0.6
C1=CO[C@@H]2CO[C@@H]2O1 | C1=COC1.O=CC=O | 27.0 ± 0.3
CC1CSC(F)=C=C1Cl | C=CC.FC(=S)C#CCl | 28.2 ± 0.7
CC1=C(Cl)OC(C)CC1 | C=C(C)C(=O)Cl.C=CC | 20.8 ± 0.6
COC1=C(C)OCCO1 | C=C.COC(=O)C(C)=O | -7.6 ± 0.4
CC1(C)C=CNNC1Cl | CC(C)=CC=N.N=CCl | 7.0 ± 0.6
C1=COCC2CSCC=12 | C#CC1=CCSC1.C=O | 5.5 ± 0.7
CC[C@@H]1C[C@@H](C)N=NS1 | C/C=N/N=S.C=CCC | 51.3 ± 0.6